Partners for O=C(O)CC(=O)F: lowest calculated barriers found (gas phase, no zero-point energy; relative to separate molecules; products apart, ions in contact; ±0.7 kcal/mol)

dimethylborane: CB(C)OC(O)CC(=O)F, barrier 7.8 kcal/mol, ΔE -41.1 kcal/mol
formonitrile oxide: O=C(F)CC(=O)O/C=N\O, barrier 9.8 kcal/mol, ΔE -23.0 kcal/mol
phosphaethene: CPOC(=O)CC(=O)F, barrier 13.1 kcal/mol, ΔE -33.4 kcal/mol
acetic acid: CC(=O)OC(O)(O)CC(=O)F, barrier 13.3 kcal/mol, ΔE -1.2 kcal/mol
hydrazine: F.NNC(=O)CC(=O)O, barrier 18.1 kcal/mol, ΔE -16.4 kcal/mol
hydrogen cyanide: N=COC(=O)CC(=O)F, barrier 22.6 kcal/mol, ΔE -3.0 kcal/mol
dimethylamine: CN(C)C(O)(F)CC(=O)O, barrier 24.2 kcal/mol, ΔE -13.4 kcal/mol
phenol: O=C(O)C[C@](O)(F)[C@H]1C=CC=CC1=O, barrier 26.1 kcal/mol, ΔE +6.2 kcal/mol
methylamine: CNC(O)(F)CC(=O)O, barrier 26.5 kcal/mol, ΔE -11.2 kcal/mol
1,3-butadiene: C=CC(C)OC(=O)CC(=O)F, barrier 31.1 kcal/mol, ΔE -14.6 kcal/mol
aniline: O=C(F)/C=C(\[O-])O.[NH2+]=C1C=CC=CC1, barrier 31.1 kcal/mol, ΔE +24.8 kcal/mol
water: F.O=C(O)CC(=O)O, barrier 34.3 kcal/mol, ΔE -7.3 kcal/mol
hydrogen fluoride: O=C(F)CC(O)(O)F, barrier 34.8 kcal/mol, ΔE -1.2 kcal/mol
methanethiol: CSC(O)(F)CC(=O)O, barrier 37.5 kcal/mol, ΔE -5.3 kcal/mol